[4+2] cycloaddition, calculated reaction energy and barrier (electronic energies, gas phase; relative to separate molecules; closed-shell steps only; ±0.8 kcal/mol)

(reaction energy, barrier; kcal/mol)
- C1=NCCO1.C=C(Cl)C(=S)S → SC1=C(Cl)CC2OCCN2S1: -14.9, 25.1
- BrCC1C=CN1.NC(=O)C=C=O → NC1=CC(=O)[C@@H]2N[C@H](CBr)[C@@H]2O1: -28.5, 22.8
- C#C/C(Cl)=C/C.C/C=N/CN=N → C[C@@H]1C(Cl)=C=C[C@H](C)N1CN=N: -7.9, 30.9
- C=C=C(F)C=N.CCC(O)C#N → C=C1N=C(C(O)CC)NC=C1F: -55.9, 27.1
- C#CP(C)C=N.O=C1N=CCN1 → CP(C=N)C1=COC2=NC1CN2: 37.0, 59.1
- C=C(C)/N=C/C.S=C1C=CPC1 → C/C=N/[C@@]1(C)CSC2=C[C@H]1PC2: 13.3, 32.8